Calculated reactions, lowest barriers found (electronic energies, gas phase; reactants and products apart)

**C#COCN=O.C=C(C)C(O)=S**
* C=C(OCN=O)SC(=O)C(=C)C, activation energy 75 ± 4 kJ/mol, reaction energy -197 ± 4 kJ/mol  (addition)
* C#CO/C=N/OC(O)(S)C(=C)C, activation energy 149 ± 4 kJ/mol, reaction energy -79 ± 4 kJ/mol  (addition)
* C=C(CC(=C)C(O)=S)OCN=O, activation energy 159 ± 4 kJ/mol, reaction energy -203 ± 4 kJ/mol  (addition)

**C=NC(=N)OC.CC(Cl)C(=S)S**
* C=NC(N)(OC)S/C(S)=C(\C)Cl, activation energy 83 ± 4 kJ/mol, reaction energy -8 ± 4 kJ/mol  (addition)
* COC1=NCS[C@](S)([C@H](C)Cl)N1, activation energy 160 ± 4 kJ/mol, reaction energy -140 ± 4 kJ/mol  ([4+2] cycloaddition)

**C[C@H]1C[C@H]1/C=[O+]/C(F)(F)F**
* CC/C=C\C=[O+]\C(F)(F)F, activation energy 162 ± 3 kJ/mol, reaction energy -19 ± 3 kJ/mol

**C=C(C)/C(S)=N/C(=C=S)CC**
* C=C(C)C(=S)/N=C(\C=S)CC, activation energy 90 ± 3 kJ/mol, reaction energy -33 ± 3 kJ/mol  ([1,5] hydrogen shift)
* C=C(C)C(=S)N1C(=S)C1CC, activation energy 126 ± 3 kJ/mol, reaction energy 17 ± 3 kJ/mol
* CCC1=NC(=C(C)C)SC1=S, activation energy 136 ± 4 kJ/mol, reaction energy -181 ± 3 kJ/mol
* CCC1=NC(=[SH+])[C@]2(C)C[C@]12[S-], activation energy 260 ± 9 kJ/mol, reaction energy 57 ± 9 kJ/mol
* C=C(C)C(=S)N=C=C=S.CC, activation energy 297 ± 9 kJ/mol, reaction energy 166 ± 9 kJ/mol  (loss of ethane)
* C=C1CC1(S)/N=C(\C=S)CC, activation energy 311 ± 9 kJ/mol, reaction energy 110 ± 3 kJ/mol
* CC/C(C=S)=N/C1(S)C=C1C, activation energy 333 ± 9 kJ/mol, reaction energy 137 ± 3 kJ/mol